Easiest reactions found, calculated (gas phase, no zero-point energy; reactants and products apart; closed-shell steps only; machine-learned potential)

Start: FC(=C=S)/C=C1\CS1

| product | reaction energy (kJ/mol) | barrier (kJ/mol) | kind |
|---|---|---|---|
| FC1=CC2(CS2)C1=S | -48 ± 2 | 90 ± 2 | ring closure (ring of 4) |
| FC1=CC(=S)CC1=S | -191 ± 2 | 102 ± 9 | [1,5] shift of a group |
| F/C(C=S)=C/C1=CS1 | +40 ± 2 | 192 ± 3 | [1,5] hydrogen shift |

---

Start: C=COCC#N.CPC(C)C

| product | reaction energy (kJ/mol) | barrier (kJ/mol) | kind |
|---|---|---|---|
| CPC(C)(C)C(C)OCC#N | -101 ± 3 | 380 ± 4 | addition |
| CPC(C)CCCOCC#N | -88 ± 3 | 427 ± 4 | addition |

---

Start: CCNC(F)OCC

| product | reaction energy (kJ/mol) | barrier (kJ/mol) | kind |
|---|---|---|---|
| CC/N=C\OCC.F | +54 ± 2 | 139 ± 2 | loss of hydrogen fluoride |
| CC/N=C/OCC.F | +36 ± 2 | 164 ± 2 | loss of hydrogen fluoride |
| CC/N=C\F.CCO | +79 ± 2 | 260 ± 2 | loss of ethanol |
| C=C.CCNC(O)F | +75 ± 2 | 290 ± 2 | loss of ethylene |
| CCF.CCOC=N | +59 ± 2 | 369 ± 2 |  |
| CC.CCNC(=O)F | -68 ± 2 | 395 ± 2 | loss of ethane |